Easiest reactions found, calculated (electronic energies, gas phase; relative to separate molecules; ±0.03 eV)

From CC(=O)CCCBr.O=CO
  CC(O)(CCCBr)OC=O   Ea = 0.48 eV, ΔE -0.37 eV
  C/C(=C/CCBr)OC(O)O   Ea = 1.77 eV, ΔE +0.61 eV
  C=C(CCCBr)OC(O)O   Ea = 1.83 eV, ΔE +0.59 eV